Easiest reactions found, calculated (gas phase, electronic energies; reactants and products apart; closed-shell steps only; from a machine-learned potential)

From CN(C)C.SC1=CC1
* CNC.CSC1=CC1, reaction energy -4.6 ± 0.6 kcal/mol, barrier 59.6 ± 0.6 kcal/mol

* * *

From CC#CC(C)(CN)C1=CC1
* C=N.CC=C=C(C)C1=CC1, reaction energy 22.2 ± 0.7 kcal/mol, barrier 47.6 ± 0.7 kcal/mol
* CC1=CC(C)(C2=CC2)CN1, reaction energy -28.2 ± 0.7 kcal/mol, barrier 79.2 ± 0.8 kcal/mol
* C=N.CC#CC(C)C1=CC1, reaction energy 24.1 ± 0.7 kcal/mol, barrier 96.7 ± 0.7 kcal/mol

* * *

From N[C@]12CC[C@H]1SOO2
* NC(=O)CCC=S=O, reaction energy -80.4 ± 0.6 kcal/mol, barrier 2.8 ± 0.6 kcal/mol
* N=C1CCC1SOO, reaction energy 8.8 ± 0.6 kcal/mol, barrier 49.0 ± 0.6 kcal/mol

* * *

From CCN/C(C)=C(/C)N=O
* C=C.CC(=N)C(C)N=O, reaction energy 30.3 ± 0.6 kcal/mol, barrier 62.5 ± 0.7 kcal/mol

* * *

From CBC.OC1=CC1
* CB(C)OC1=CC1.[H][H], reaction energy -28.5 ± 0.5 kcal/mol, barrier 16.8 ± 0.5 kcal/mol
* C.CBOC1=CC1, reaction energy -32.8 ± 0.5 kcal/mol, barrier 21.2 ± 0.5 kcal/mol
* CB(C)C1C=C1O.[H][H], reaction energy -0.1 ± 0.5 kcal/mol, barrier 25.0 ± 0.5 kcal/mol
* C.CBC1=C(O)C1, reaction energy -15.1 ± 0.5 kcal/mol, barrier 25.1 ± 0.5 kcal/mol
* C/C=C(/O)B(C)C, reaction energy -69.2 ± 0.5 kcal/mol, barrier 25.9 ± 0.5 kcal/mol
* C.CBC1C=C1O, reaction energy -4.6 ± 0.5 kcal/mol, barrier 33.2 ± 0.5 kcal/mol
* C[BH-](C)C(C)C#[O+], reaction energy -49.3 ± 0.5 kcal/mol, barrier 54.3 ± 0.5 kcal/mol

* * *

From CO.FC(F)(F)c1ccc(C2=CC2)cc1
* CO[C@H]1C[C@@H]1c1ccc(C(F)(F)F)cc1, reaction energy -38.2 ± 1.1 kcal/mol, barrier 43.8 ± 1.1 kcal/mol

* * *

From CC(C)(C)[C@H]1[C@@H](N)[C@@H]1S
* CC(C)(C)CC(N)C=S, reaction energy -8.4 ± 0.6 kcal/mol, barrier 57.2 ± 0.6 kcal/mol
* CC(C)(C)/C(=C\S)CN, reaction energy -4.1 ± 0.6 kcal/mol, barrier 66.2 ± 0.7 kcal/mol
* CC(C)(C)/C(=C\N)CS, reaction energy -7.3 ± 0.6 kcal/mol, barrier 72.5 ± 0.6 kcal/mol

* * *

From C=NN1C(C)=C1C(C)=O
* C#N.CC(=O)C1N=C1C, reaction energy -40.4 ± 0.6 kcal/mol, barrier 21.2 ± 0.7 kcal/mol
* CC(=O)C1=C(C)CN=N1, reaction energy -66.1 ± 0.6 kcal/mol, barrier 21.9 ± 0.7 kcal/mol
* C=NN1C(=C)/C1=C(/C)O, reaction energy 3.0 ± 0.6 kcal/mol, barrier 43.4 ± 0.7 kcal/mol

* * *

From C=CC1=CC1.c1ccoc1
* C1=C[C@H]2O[C@@H]1C[C@H]2C1=CC1, reaction energy -9.6 ± 0.4 kcal/mol, barrier 22.7 ± 0.4 kcal/mol
* C1=C[C@@H]2[C@H]3CC3=CC[C@@H]2O1, reaction energy -29.1 ± 0.4 kcal/mol, barrier 29.0 ± 0.4 kcal/mol
* C=CC1(C2C=COC2)C=C1, reaction energy -0.8 ± 0.4 kcal/mol, barrier 45.9 ± 0.4 kcal/mol

* * *

From C/C(Cl)=C/[SiH3].NP/C=C1\NO1
* C[C@H](Cl)[C@@H]([SiH3])[C@]1(/C=P/N)NO1, reaction energy -35.9 ± 0.8 kcal/mol, barrier 30.9 ± 0.8 kcal/mol
* C=C(Cl)[C@H]([SiH3])[C@@]1(CPN)NO1, reaction energy -28.5 ± 0.8 kcal/mol, barrier 34.3 ± 0.8 kcal/mol

* * *

From C=[N+](C)[O-].ClCC1=CC1
* CN1C[C@]2(CCl)C[C@@H]2O1, reaction energy -55.5 ± 0.7 kcal/mol, barrier 5.2 ± 0.6 kcal/mol
* CN1C[C@H]2C[C@@]2(CCl)O1, reaction energy -55.5 ± 0.6 kcal/mol, barrier 7.2 ± 0.6 kcal/mol
* CN(CCl)OCC1=CC1, reaction energy -14.7 ± 0.7 kcal/mol, barrier 46.3 ± 0.6 kcal/mol

* * *

From C=CC(=C)C.C=CC1=CC1
* C=C[C@]12CC(C)=CC[C@H]1C2, reaction energy -65.5 ± 0.4 kcal/mol, barrier 13.9 ± 0.4 kcal/mol
* C=C[C@]12CC=C(C)C[C@H]1C2, reaction energy -65.5 ± 0.4 kcal/mol, barrier 17.8 ± 0.4 kcal/mol
* CC1=CCC(C2=CC2)CC1, reaction energy -41.1 ± 0.4 kcal/mol, barrier 22.2 ± 0.4 kcal/mol
* C=C(C)[C@H]1CC=C2C[C@H]2C1, reaction energy -40.9 ± 0.4 kcal/mol, barrier 22.3 ± 0.4 kcal/mol
* C=C[C@]1(C)CCC=C2C[C@H]21, reaction energy -39.5 ± 0.4 kcal/mol, barrier 24.6 ± 0.4 kcal/mol
* C=CC(=C)CC1(C=C)CC1, reaction energy -43.0 ± 0.4 kcal/mol, barrier 26.7 ± 0.4 kcal/mol